Computed reactions, easiest found (electronic energies, gas phase; products apart; closed-shell steps only)

{"reactant": "CN1CC=CC1(O)Cl", "reactions_kj_mol": [{"product": "CN1CC=CC1=O.Cl", "barrier": 4, "reaction_energy": -37, "error": 2, "type": "loss of hydrogen chloride"}, {"product": "CNC/C=C\\C(=O)Cl", "barrier": 152, "reaction_energy": 23, "error": 2}, {"product": "C=CCN(C)C(=O)Cl", "barrier": 332, "reaction_energy": -19, "error": 3}]}

---

{"reactant": "CCCN(C)C(C)=C=O", "reactions_kj_mol": [{"product": "C/N=C(/C)C=O.C=CC", "barrier": 228, "reaction_energy": 43, "error": 3, "type": "loss of propene"}, {"product": "CC#CO.CC/C=N\\C", "barrier": 271, "reaction_energy": 168, "error": 3}, {"product": "C=C=C=O.CCCNC", "barrier": 279, "reaction_energy": 140, "error": 3}]}

---

{"reactant": "C=C(C)OC#C/C(C)=C1\\CO1", "reactions_kj_mol": [{"product": "C#CC.C/C(C=C=O)=C1/CO1", "barrier": 187, "reaction_energy": 9, "error": 2}, {"product": "C/C(C=C=O)=C1/CO1.C=C=C", "barrier": 199, "reaction_energy": 14, "error": 2}, {"product": "C=C(C)C(=C=O)/C(C)=C1\\CO1", "barrier": 221, "reaction_energy": -156, "error": 2, "type": "[1,3] shift of a group"}]}

---

{"reactant": "FC[C@@H]1[C@@H]2[C@H](Cl)[C@H]12", "reactions_kj_mol": [{"product": "FC/C=C\\C=C\\Cl", "barrier": 166, "reaction_energy": -109, "error": 2}, {"product": "C=C1[C@H]2[C@@H](Cl)[C@@H]12.F", "barrier": 308, "reaction_energy": 68, "error": 2, "type": "loss of hydrogen fluoride"}]}

---

{"reactant": "[SiH3][C@@H]1[C@H]2[C@@H](c3ccco3)[C@@H]12", "reactions_kj_mol": [{"product": "[SiH3]C1=CC1/C=C1\\CC=CO1", "barrier": 217, "reaction_energy": 70, "error": 3}, {"product": "[SiH2]=C[C@H]1C[C@H]1c1ccco1", "barrier": 344, "reaction_energy": -1, "error": 3}, {"product": "C=C=CC(=O)[C@@H]1[C@@H]2[C@@H]([SiH3])[C@H]12", "barrier": 385, "reaction_energy": 124, "error": 3}, {"product": "[SiH3][C@H]1[C@@H]2/C(=C3/C=CCO3)[C@H]12", "barrier": 387, "reaction_energy": 102, "error": 3, "type": "[1,5] hydrogen shift"}, {"product": "O/C=C\\C=C=C1[C@H]2[C@H]([SiH3])[C@@H]12", "barrier": 389, "reaction_energy": 176, "error": 3}]}

---

{"reactant": "CC(=S)C1(C)CCO1", "reactions_kj_mol": [{"product": "C[C@]12CCO[C@@]1(C)S2", "barrier": 187, "reaction_energy": -93, "error": 3}, {"product": "C/C(S)=C(\\C)CC=O", "barrier": 200, "reaction_energy": -59, "error": 9}, {"product": "CC1=C(C)SOCC1", "barrier": 222, "reaction_energy": -32, "error": 9, "type": "[1,3] shift of a group"}, {"product": "C=C(S)C1(C)CCO1", "barrier": 252, "reaction_energy": 17, "error": 2, "type": "[1,3] hydrogen shift"}, {"product": "C=C(CCO)C(C)=S", "barrier": 253, "reaction_energy": -29, "error": 2}, {"product": "C=C.CC(=O)C(C)=S", "barrier": 279, "reaction_energy": 25, "error": 2, "type": "retro-[2+2] cycloaddition"}]}

---

{"reactant": "CS[C@@H]1[C@H]2C[C@H]21", "reactions_kj_mol": [{"product": "CSC1C=CC1", "barrier": 293, "reaction_energy": -65, "error": 2}]}

---

{"reactant": "C=C[C@]1(C)C=NC[C@@H]1Cl", "reactions_kj_mol": [{"product": "C=CC1(C)C=CN=C1.Cl", "barrier": 240, "reaction_energy": 69, "error": 3, "type": "loss of hydrogen chloride"}, {"product": "C#C.CC1=CNCC1Cl", "barrier": 309, "reaction_energy": 170, "error": 3, "type": "loss of acetylene"}]}